Lowest calculated barriers found (gas phase, electronic energies; reactants and products apart; from a machine-learned potential)

Reactions of C#CC/C=C/C#N.O=[O+][O-]
- C#CC[C@@H]1OOO[C@H]1C#N: Ea = 24 ± 3 kJ/mol   reaction energy -207 ± 3 kJ/mol
- N#C/C=C/CC1=COOO1: Ea = 37 ± 3 kJ/mol   reaction energy -261 ± 3 kJ/mol
- C#CC/C(=C/C#N)OOO: Ea = 155 ± 9 kJ/mol   reaction energy -192 ± 3 kJ/mol

Reactions of O=NC(=O)N1CC1=O
- O=NC1=NCC(=O)O1: Ea = 58 ± 9 kJ/mol   reaction energy -143 ± 9 kJ/mol
- O=C1CN=C([O-])[N+]1=O: Ea = 92 ± 9 kJ/mol   reaction energy -44 ± 9 kJ/mol
- O=NC1=NC(=O)CO1: Ea = 149 ± 9 kJ/mol   reaction energy -113 ± 9 kJ/mol

Reactions of N#C/C=C/CCO
- C=CCC#N.C=O: Ea = 198 ± 2 kJ/mol   reaction energy +90 ± 2 kJ/mol
- C=C/C=C/C#N.O: Ea = 269 ± 2 kJ/mol   reaction energy +34 ± 2 kJ/mol
- N#CCC1CCO1: Ea = 282 ± 2 kJ/mol   reaction energy +37 ± 2 kJ/mol
- N#C[C@@H]1C[C@H]1CO: Ea = 300 ± 9 kJ/mol   reaction energy +26 ± 2 kJ/mol
- N#CC1CCCO1: Ea = 336 ± 2 kJ/mol   reaction energy -24 ± 2 kJ/mol
- C/C=C/C#N.C=O: Ea = 390 ± 2 kJ/mol   reaction energy +75 ± 2 kJ/mol
- N=C=C[C@@H]1C[C@@H]1O: Ea = 414 ± 2 kJ/mol   reaction energy +144 ± 2 kJ/mol
- N=C=C=CCCO: Ea = 457 ± 2 kJ/mol   reaction energy +167 ± 2 kJ/mol